Easiest reactions found, calculated (gas phase, electronic energies; relative to the pair in contact; products in contact; ±0.02 eV)

From C[S-].N=CCCF

| product | barrier (eV) | reaction energy (eV) | kind |
|---|---|---|---|
| CS.[NH-]/C=C/CF | 0.63 | 0.58 | hydrogen transfer between molecules |
| C#N.C=C.CS.[F-] | 2.10 | -0.30 |  |
| NC(C[S-])CCF | 3.42 | -0.73 | addition |

From CC(=N)B(O)O.[C-]#N

| product | barrier (eV) | reaction energy (eV) | kind |
|---|---|---|---|
| C#N.CC(=N)B([O-])O | 0.15 | 0.05 | hydrogen transfer between molecules |
| CC(N)(C#N)B([O-])O | 1.20 | -0.36 | addition |
| C=C(N)B(O)O.[C-]#N | 1.41 | 0.35 | hydrogen shift, carried by another molecule |
| CC(NC#N)=[B-](O)O | 2.02 | 1.11 | addition |